Computed activation energies (gas phase, no zero-point energy; from a machine-learned potential, ±0.8 kcal/mol)

{"reactant": "C=CC(CO)OC(=O)CN(C)C", "reactions_kcal_mol": [{"product": "C/C=C\\OC(=O)CN(C)C.C=O", "barrier": 47.1, "type": "loss of formaldehyde"}, {"product": "CN(C)CC(=O)OC/C=C\\CO", "barrier": 51.2, "type": "[3,3] sigmatropic shift"}, {"product": "C=CC(CO)OC(=C)O.C=NC", "barrier": 76.7}, {"product": "C=C=CCO.CN(C)CC(=O)O", "barrier": 83.0}]}